Computed reactions, easiest found (electronic energies, gas phase; reactants and products apart)

**CNC#CO.NCS**

| product | barrier (kJ/mol) | reaction energy (kJ/mol) |
|---|---|---|
| CN[C]C(O)SCN | 81 ± 2 | -92 ± 2 |
| CN/[C-]=C(\O)[NH2+]CS | 114 ± 2 | 59 ± 2 |
| CNC([C]O)SCN | 122 ± 2 | -40 ± 2 |
| CN=C=CO.NCS | 150 ± 2 | -68 ± 2 |
| CN/C=C(\O)SCN | 170 ± 2 | -236 ± 2 |
| CN[C]C(O)NCS | 184 ± 9 | -97 ± 2 |
| CNC([C]O)NCS | 220 ± 9 | -17 ± 2 |